Calculated relative energies of isomers, kcal/mol (electronic energies, gas phase; best shapes found; ±0.6 kcal/mol)

isomer,energy
N=CC(N)/C=C/S,0.0
N[C@@H]1[C@H](N)[C@H]1C=S,6.6
N[C@@H]1/C(=C/S)[C@@H]1N,21.4
NC(C=[NH2+])/C=C/[S-],33.4

isomer,energy
O=C=NCC1=NCN1,0.0
C=C1NN1CN=C=O,34.1
C=C1NCN1OC#N,65.9

isomer,energy
C#CCC1=C([O-])NC(=O)C1SC,0.0
C#CCC1(SC)C=C([O-])NC1=O,1.9
CS/C=[C-]\CC1=CC(=O)NC1=O,19.8
C#CCc1c([O-])[nH]c(O)c1SC,23.2

isomer,energy
C=C(C(C)C)C(O)Br,0.0
C/C(=C\Br)C(C)CO,1.3
C[C@@H]1C[C@@]1(C)[C@H](O)Br,3.5